Lowest calculated barriers found (electronic energies, gas phase; products apart; closed-shell steps only; from a machine-learned potential)

**C[C@@H]1SC2(CC2)[C@]1(C)O**
→ C=C1CS[C@@H](C)[C@@]1(C)O: activation energy 60.4 ± 2.1 kcal/mol   energy change -20.7 ± 0.6 kcal/mol
→ C/C=C(/C)O.S=C1CC1: activation energy 72.8 ± 2.1 kcal/mol   energy change 33.8 ± 0.6 kcal/mol
→ CC(=O)C(C)SC1CC1: activation energy 76.3 ± 0.6 kcal/mol   energy change -7.9 ± 0.6 kcal/mol
→ CCSC1(C(C)=O)CC1: activation energy 78.2 ± 0.6 kcal/mol   energy change -10.2 ± 0.6 kcal/mol